Loss of methanol: 12 computed examples (gas phase, no zero-point energy; products apart; closed-shell steps only)

reaction energy in kJ/mol
- C=CC(O)(OC)/C(F)=C/C → C=CC(=O)/C(F)=C/C.CO: 31 ± 3
- COC/C(Br)=C(\C)C#CCl → C=C(Br)C(=C)C#CCl.CO: 62 ± 3
- C=CC[C@](CS)(OC)[C@@H](C)Br → C=CC/C(=C\S)C(C)Br.CO: 58 ± 3
- C=CC(O)(OC)/C(F)=C/C → C=C=C(O)/C(F)=C/C.CO: 145 ± 3
- CCOC(C)(OC)C(C)=N → C=C(OCC)C(C)=N.CO: 86 ± 3
- C=CC[C@](CS)(OC)[C@@H](C)Br → C=CC/C(CS)=C(/C)Br.CO: 68 ± 3
- COC(C)(S)C#N → CC(=S)C#N.CO: 62 ± 2
- C=C(C)/C(F)=C(\S)OC → C=C(C)C(F)=C=S.CO: 86 ± 3
- COC(C)C#CC(C)=O → C=CC#CC(C)=O.CO: 67 ± 2
- C=C(C)C(C)(OC)C(C)C → C=C(C)C(=C)C(C)C.CO: 76 ± 2
- CON(P)C(F)C(O)O → CO.OC(O)C(F)N=P: -72 ± 3
- CON1CC1O → CO.OC1=NC1: -50 ± 2